Isomers, calculated energies in kJ/mol (gas phase, electronic energies; best shapes found; from a machine-learned potential, ±3 kJ/mol)

C=C=C=CC(C)C(=O)F < C#C/C(C)=C(\F)C(C)=O < C#CC1=C(F)C(C)OC1 < C#CC(=C)C(O)(F)C=C < C#CC(=C)[C@]1(F)O[C@H]1C
0, 13, 46, 57, 100